Reactions found by calculation (gas phase, electronic energies; reactants and products apart; closed-shell steps only; machine-learned potential)

CO/C([CH3:1])=[N:2]/N.C[C@H]1[C@@H]2N1[C:4]2=[CH2:3]>>COC(=[CH2:1])[N:2](N)[CH2:3][C@@H:4]1[C@@H]2[C@H](C)N21
broken C1–H5; formed N2–C3, H5–C4
barrier 53 ± 1 kcal/mol, ΔE -1 ± 1 kcal/mol

COC(C#[CH:1])=C(C)[CH3:2]>>COC(=C=[CH2:1])C(C)=[CH2:2]
broken C2–H3; formed C1–H3
barrier 46 ± 1 kcal/mol, ΔE -1 ± 1 kcal/mol

CC(C)=[C:2](C#[CH:1])[O:3][CH3:4]>>CC(C)=[C:2]=C=[CH2:1].[O:3]=[CH2:4]
broken C2–O3, C4–H5; formed C1–H5
barrier 55 ± 1 kcal/mol, ΔE 19 ± 1 kcal/mol

C#CC(O[CH3:1])=[C:2](C)C>>C#C[C-]([O+]=[CH2:1])[CH:2](C)C
broken C1–H3; formed C2–H3
barrier 80 ± 2 kcal/mol, ΔE 43 ± 1 kcal/mol

CN1[C@@H](N)CC(=O)[C@:1]1([CH3:2])[OH:3]>>CN1C(N)CC(=O)[C:1]1=[CH2:2].[OH2:3]
broken C1–O3, C2–H4; formed O3–H4
barrier 49 ± 1 kcal/mol, ΔE 12 ± 1 kcal/mol

C[C@@]1(O)C(=O)C[C@@H:2]([NH2:3])[N:1]1C>>CC(O)(C(=O)C[CH:2]=[NH:3])[NH:1]C
broken N1–C2, N3–H4; formed N1–H4
barrier 59 ± 1 kcal/mol, ΔE 13 ± 1 kcal/mol

C[SiH2][CH:2]([O:1]C)[O:3][SiH3:4]>>C[O:1][SiH3:4].C[SiH2][CH:2]=[O:3]
broken O1–C2, O3–Si4; formed O1–Si4
barrier 30 ± 1 kcal/mol, ΔE 14 ± 1 kcal/mol

CO[CH:1]([O:2][SiH3])[SiH2:3]C>>CO[CH2:1][SiH:3](C)[O:2][SiH3]
broken C1–O2, Si3–H4; formed C1–H4, O2–Si3
barrier 37 ± 1 kcal/mol, ΔE -45 ± 1 kcal/mol

C[O:1][CH:2](O[SiH3])[SiH2:3]C>>C[O:1][SiH:3](C)[CH2:2]O[SiH3]
broken O1–C2, Si3–H4; formed O1–Si3, C2–H4
barrier 52 ± 1 kcal/mol, ΔE -35 ± 1 kcal/mol

CO[CH:1]([SiH2]C)[O:2][SiH3:3]>>CO[C:1]([SiH2]C)=[O:2].[SiH4:3]
broken C1–H4, O2–Si3; formed Si3–H4
barrier 61 ± 1 kcal/mol, ΔE 21 ± 1 kcal/mol

CO[CH:1]([O:2][SiH3])[SiH2:3]C>>CO/[CH:1]=[SiH:3]/C.[SiH3][OH:2]
broken C1–O2, Si3–H4; formed O2–H4
barrier 70 ± 1 kcal/mol, ΔE 35 ± 1 kcal/mol

C[O:1][CH:2](O[SiH3])[SiH2:3]C>>C/[SiH:3]=[CH:2]\O[SiH3].C[OH:1]
broken O1–C2, Si3–H4; formed O1–H4
barrier 71 ± 1 kcal/mol, ΔE 40 ± 1 kcal/mol

COCS[S:1][CH2:2][OH:3]>>COCS[SH:1].[CH2:2]=[O:3]
broken S1–C2, O3–H4; formed S1–H4
barrier 51 ± 1 kcal/mol, ΔE 23 ± 1 kcal/mol

CO[CH2:1][S:2][S:3]CO>>CO[CH:1]=[S:2].OC[SH:3]
broken C1–H4, S2–S3; formed S3–H4
barrier 69 ± 2 kcal/mol, ΔE 16 ± 1 kcal/mol

C[O:4][CH2:1][S:2][S:3]CO>>C[O:4][S:2][CH2:1][S:3]CO
broken C1–O4, S2–S3; formed C1–S3, S2–O4
barrier 71 ± 1 kcal/mol, ΔE 17 ± 1 kcal/mol

C[O:4][CH2:1][S:2][S:3]CO>>C[O:4][S:3]CO.[CH2:1]=[S:2]
broken C1–O4, S2–S3; formed S3–O4
barrier 79 ± 2 kcal/mol, ΔE 44 ± 1 kcal/mol

OCSS[CH2:1][O:2][CH3:3]>>OCSS[CH:1]=[O:2].[CH4:3]
broken C1–H4, O2–C3; formed C3–H4
barrier 91 ± 2 kcal/mol, ΔE -4 ± 1 kcal/mol

C([CH2:1]SSC[CH:2]=[CH2:3])#[N:4]>>C1=[CH:1]SSC[CH:2]([CH3:3])[N:4]=1
broken C1–H5; formed C2–N4, C3–H5
barrier 57 ± 1 kcal/mol, ΔE 16 ± 1 kcal/mol

C([CH2:1][S:2]SC[C:4]#[N:5])=[CH2:3]>>C(=[CH2:1])[CH2:3][C:4]1=[N:5][S:2]SC1
broken C1–S2; formed S2–N5, C3–C4
barrier 59 ± 2 kcal/mol, ΔE 4 ± 1 kcal/mol

C=CC[S:1][S:2][CH2:3]C#N>>C=CC[SH:1].N#C[CH:3]=[S:2]
broken S1–S2, C3–H4; formed S1–H4
barrier 63 ± 1 kcal/mol, ΔE 34 ± 1 kcal/mol

C([CH2:2][S:1]SC[CH:3]=[CH2:4])#[N:5]>>C(=[CH2:2])=[N:5][CH:3]1CS[S:1][CH2:4]1
broken S1–C2; formed S1–C4, C3–N5
barrier 74 ± 2 kcal/mol, ΔE 13 ± 1 kcal/mol

C([CH2:1]SSC[C:3]#[N:4])=[CH2:2]>>C1=[CH:1]SSC[C:3](=[NH:4])[CH2:2]1
broken C1–H5; formed C2–C3, N4–H5
barrier 78 ± 1 kcal/mol, ΔE -3 ± 1 kcal/mol

C=CC[S:1][S:2][CH2:3]C#N>>C=CC[S:1][CH:3](C#N)[SH:2]
broken S1–S2, C3–H4; formed S1–C3, S2–H4
barrier 96 ± 2 kcal/mol, ΔE 12 ± 1 kcal/mol

N#Cc1ccc([CH2:3][S:2][S:1]CCCl)cc1>>ClCC[SH:1].N#Cc1ccc([CH:3]=[S:2])cc1
broken S1–S2, C3–H4; formed S1–H4
barrier 68 ± 1 kcal/mol, ΔE 27 ± 1 kcal/mol

N#Cc1ccc(C[S:3][S:2][CH2:1]CCl)cc1>>ClC[CH:1]=[S:2].N#Cc1ccc(C[SH:3])cc1
broken C1–H4, S2–S3; formed S3–H4
barrier 74 ± 1 kcal/mol, ΔE 33 ± 1 kcal/mol

C[Si](C)(C)[CH2:1][S:2][S:3][CH2:4][c:5]1ccc(Cl)cc1>>C[Si](C)(C)[CH:1]=[S:2].Clc1cc[cH:5]cc1.[S:3]=[CH2:4]
broken C1–H6, S2–S3, C4–C5; formed C5–H6
barrier 88 ± 1 kcal/mol, ΔE 63 ± 1 kcal/mol

OC([CH2:1]CSSCc1ccccc1)=[O:2]>>OC(=[CH:1]CSSCc1ccccc1)[OH:2]
broken C1–H3; formed O2–H3
barrier 74 ± 1 kcal/mol, ΔE 24 ± 1 kcal/mol

O=C(O)[CH2:3][CH2:2][S:1]SCc1ccccc1>>O=C(O)[CH:3]=[CH2:2].c1ccc(CS[SH:1])cc1
broken S1–C2, C3–H4; formed S1–H4
barrier 75 ± 1 kcal/mol, ΔE 26 ± 1 kcal/mol

O=[C:2]([CH2:1]CSSCc1ccccc1)[OH:3]>>O=[C:2]=[O:3].c1ccc(CSSC[CH3:1])cc1
broken C1–C2, O3–H4; formed C1–H4
barrier 79 ± 1 kcal/mol, ΔE -5 ± 1 kcal/mol

O=[C:2]([CH2:1]CSSCc1ccccc1)[OH:3]>>[O+]#[C-:2].c1ccc(CSSC[CH2:1][OH:3])cc1
broken C1–C2, C2–O3; formed C1–O3
barrier 110 ± 1 kcal/mol, ΔE 26 ± 1 kcal/mol

c1cc(CS[S:1][CH2:2][NH2:3])ccn1>>[CH2:2]=[NH:3].c1cc(CS[SH:1])ccn1
broken S1–C2, N3–H4; formed S1–H4
barrier 45 ± 1 kcal/mol, ΔE 25 ± 1 kcal/mol

N[CH2:3][S:2][S:1]Cc1ccncc1>>N[CH:3]=[S:2].c1cc(C[SH:1])ccn1
broken S1–S2, C3–H4; formed S1–H4
barrier 74 ± 2 kcal/mol, ΔE 13 ± 1 kcal/mol

c1c[c:1](CSSC[NH2:3])[cH:2]cn1>>C1=C[C@@H:1]2CSSC[NH:3][C@H:2]2C=N1
broken N3–H4; formed C1–H4, C2–N3
barrier 77 ± 1 kcal/mol, ΔE 23 ± 1 kcal/mol

N[CH2:1]SSCc1c[cH:3]nc[cH:2]1>>N[C@@H:1]1SSCC2=C[C@@H:3]1N=C[CH2:2]2
broken C1–H4; formed C1–C3, C2–H4
barrier 77 ± 1 kcal/mol, ΔE 28 ± 1 kcal/mol

Clc1ccc(CS[S:1][CH2:2][CH3:3])cc1>>Clc1ccc(CS[SH:1])cc1.[CH2:2]=[CH2:3]
broken S1–C2, C3–H4; formed S1–H4
barrier 64 ± 1 kcal/mol, ΔE 28 ± 1 kcal/mol

CC[S:3][S:2][CH2:1]c1ccc(Cl)cc1>>CC[SH:3].Clc1ccc([CH:1]=[S:2])cc1
broken C1–H4, S2–S3; formed S3–H4
barrier 71 ± 1 kcal/mol, ΔE 26 ± 1 kcal/mol

C[CH2:3][S:2][S:1]Cc1ccc(Cl)cc1>>C[CH:3]=[S:2].Clc1ccc(C[SH:1])cc1
broken S1–S2, C3–H4; formed S1–H4
barrier 74 ± 1 kcal/mol, ΔE 30 ± 1 kcal/mol

C[S:1][S:2][CH2:3][SiH3:4]>>C[S:1][SiH3:4].[S:2]=[CH2:3]
broken S1–S2, C3–Si4; formed S1–Si4
barrier 47 ± 1 kcal/mol, ΔE 18 ± 1 kcal/mol

CS[S:2][CH2:1][SiH3:3]>>CS[SH:2].[CH2:1]=[SiH2:3]
broken C1–S2, Si3–H4; formed S2–H4
barrier 64 ± 1 kcal/mol, ΔE 43 ± 1 kcal/mol

C[S:3][S:2][CH2:1][SiH3]>>C[SH:3].[SiH3][CH:1]=[S:2]
broken C1–H4, S2–S3; formed S3–H4
barrier 65 ± 1 kcal/mol, ΔE 32 ± 1 kcal/mol

CS[S:1][CH2:2][SiH3:3]>>CS[S:1][SiH2:3][CH3:2]
broken S1–C2, Si3–H4; formed S1–Si3, C2–H4
barrier 70 ± 1 kcal/mol, ΔE -26 ± 1 kcal/mol

[SiH3]C[S:1][S:2][CH3:3]>>[S:2]=[CH2:3].[SiH3]C[SH:1]
broken S1–S2, C3–H4; formed S1–H4
barrier 71 ± 1 kcal/mol, ΔE 33 ± 1 kcal/mol